Loss of methanol: 12 computed examples (electronic energies, gas phase; products apart, ions in contact; closed-shell steps only)

barrier, reaction energy in eV
C=C(COC)C(C)(O)OC>>C=C(COC)C(C)=O.CO  1.94 ± 0.02  0.40 ± 0.02
C=C(SC)C(C)(S)OC>>C=C(SC)C(C)=S.CO  1.63 ± 0.03  0.55 ± 0.03
CCN(OC)C(CO)CF>>CC/N=C(/CO)CF.CO  2.55 ± 0.03  -0.88 ± 0.03
COC(C)(SN)C(C)=C=S>>C=C(SN)C(C)=C=S.CO  2.80 ± 0.03  0.64 ± 0.03
CC[C@@](C)(C#N)[C@H](C)OC>>C=CC(C)(C#N)CC.CO  3.04 ± 0.03  0.82 ± 0.03
CCN(OC)C(CO)CF>>CC/N=C(\CO)CF.CO  2.55 ± 0.03  -0.73 ± 0.03
CCC(C)C(O)(O)CO>>CCC(C)C(=O)O.CO  3.91 ± 0.02  0.13 ± 0.02
C=C(CC(C)(C)C)OC>>C=C=CC(C)(C)C.CO  3.64 ± 0.02  1.45 ± 0.02
COC([O-])(O)OC>>CO.COC(=O)[O-]  0.36 ± 0.01  -1.34 ± 0.01
CCN(OC)C(CO)CF>>C/C=N/C(CO)CF.CO  2.49 ± 0.03  -0.90 ± 0.03
C=C(OC)OC(C)C(C)C>>C#COC(C)C(C)C.CO  3.66 ± 0.02  1.96 ± 0.02
CO[C@@]1(C)C[C@H](C)[SiH2]N1>>CC1=N[SiH2]C(C)C1.CO  2.37 ± 0.03  0.77 ± 0.03